Computed activation energies (electronic energies, gas phase; relative to separate molecules; closed-shell steps only)

COC1(O)C=[C:1]=C([NH2:2])CO1>>COC1(O)C=[CH:1]C(=[NH:2])CO1
broken N2–H3; formed C1–H3
barrier 1.27 ± 0.03 eV

CO[C:1]1([OH:2])C=C=C(N)C[O:3]1>>CO[C:1](C=C=C(N)C[OH:3])=[O:2]
broken C1–O3, O2–H4; formed O3–H4
barrier 1.45 ± 0.03 eV

CO[C:1]1(O)[CH:2]=C=C(N)[CH2:3][O:4]1>>CO[C:1](O)=[O:4].NC(C#[CH:2])=[CH2:3]
broken C1–C2, C3–O4
barrier 1.51 ± 0.03 eV

C[O:1][C:2]1([OH:3])C=C=C(N)CO1>>C[OH:1].NC1=C=C[C:2](=[O:3])OC1
broken O1–C2, O3–H4; formed O1–H4
barrier 1.79 ± 0.03 eV

NC1=[C:4]=C[C:3](O)([O:2][CH3:1])OC1>>NC1=[CH:4]C=[C:3](O)OC1.[CH2:1]=[O:2]
broken C1–H5, O2–C3; formed C4–H5
barrier 1.94 ± 0.03 eV

C=C[NH:1]/N=C(/C)[CH2:2][F:3]>>C=C/[N:1]=N/C(C)=[CH2:2].[FH:3]
broken N1–H4, C2–F3; formed F3–H4
barrier 1.53 ± 0.03 eV

C/C(=[N:3]/N[CH:2]=[CH2:1])[CH2:4]F>>C/C([N:3]1N[CH:2]1[CH3:1])=[CH:4]\F
broken C4–H5; formed C1–H5, C2–N3
barrier 2.34 ± 0.03 eV

C/C(CF)=N/[NH:2]C=[CH2:1]>>C/C(CF)=N/[N:2]=C/[CH3:1]
broken N2–H3; formed C1–H3
barrier 2.77 ± 0.02 eV

C=C[NH:1]/[N:2]=C(/C)CF>>C=C[N-:1]/[NH+:2]=C(/C)CF
broken N1–H3; formed N2–H3
barrier 2.95 ± 0.03 eV

CCC1=[CH:1]C(C)[CH2:2][NH:3][NH:4]1>>CCC([CH2:1]C(C)[CH:2]=[NH:3])=[NH:4]
broken C2–H5, N3–N4; formed C1–H5
barrier 2.68 ± 0.03 eV

CCC1=C[CH:1](C)C[NH:2]N1>>CCC1=C[C-:1](C)C[NH2+:2]N1
broken C1–H3; formed N2–H3
barrier 3.39 ± 0.03 eV

CCC1=C[CH:1]([CH3:2])CN[NH:3]1>>CCC1=[N:3]NC[CH:1]=C1.[CH4:2]
broken C1–C2, N3–H4; formed C2–H4
barrier 3.59 ± 0.03 eV

CCC1=C[CH:1](C)[CH2:2][NH:3]N1>>CC[C-](C=[C:1](C)[CH3:2])[NH+]=[NH:3]
broken C1–H4, C2–N3; formed C2–H4
barrier 3.79 ± 0.03 eV

CC(=[NH:1])[C:2]1(C)OCC[CH2:3][S:4]1>>C/C([NH2:1])=[C:2](\C)OCC[CH:3]=[S:4]
broken C2–S4, C3–H5; formed N1–H5
barrier 1.93 ± 0.03 eV

CC(=[NH:1])[C:2]1(C)SCC[CH2:4][O:3]1>>C/C([NH2:1])=[C:2](\C)SCC[CH:4]=[O:3]
broken C2–O3, C4–H5; formed N1–H5
barrier 2.64 ± 0.03 eV

CC(=N)[C:1]1([CH3:2])SCCC[O:3]1>>CC(=N)[C:1](SCCC[OH:3])=[CH2:2]
broken C1–O3, C2–H4; formed O3–H4
barrier 2.90 ± 0.03 eV

CC(=N)C1(C)SC[CH2:3][CH2:2][O:1]1>>CC(=N)C(C)(SC[CH:3]=[CH2:2])[OH:1]
broken O1–C2, C3–H4; formed O1–H4
barrier 3.55 ± 0.03 eV

CC(=N)C1(C)OC[CH2:1][CH2:2][S:3]1>>CC(=N)C(C)(OC[CH:1]=[CH2:2])[SH:3]
broken C1–H4, C2–S3; formed S3–H4
barrier 3.58 ± 0.09 eV

CC1=[C:3]([NH2:4])[CH:2]1/C=[CH:1]/C>>CC(/[CH:2]=C/[CH2:1]C)=[C:3]=[NH:4]
broken C2–C3, N4–H5; formed C1–H5
barrier 1.84 ± 0.02 eV

C/[CH:1]=C/[CH:2]1C(N)=[C:3]1[CH3:4]>>C[CH2:1]/C=[CH:2]/C(N)=[C:3]=[CH2:4]
broken C2–C3, C4–H5; formed C1–H5
barrier 1.92 ± 0.02 eV

C/C=C/[CH:1]1C(C)=[C:2]1[NH2:3]>>C/C=C/[CH2:1]C(C)=[C:2]=[NH:3]
broken C1–C2, N3–H4; formed C1–H4
barrier 3.28 ± 0.03 eV

CC[C@@H](Cl)[C@H:1]([SH:2])[Cl:3]>>CCC(Cl)[CH:1]=[S:2].[ClH:3]
broken C1–Cl3, S2–H4; formed Cl3–H4
barrier 1.86 ± 0.02 eV

CC[C@@H:1](Cl)[C@@H:2](Cl)[SH:3]>>CC[CH2:1]Cl.Cl[CH:2]=[S:3]
broken C1–C2, S3–H4; formed C1–H4
barrier 3.68 ± 0.02 eV

C1C[C:4]2=[CH:3]CP12.CN(C)C(=[O:1])[OH:2]>>CN(C)C([O:1][C:4]12CCP1C[CH2:3]2)=[O:2]
broken O2–H5; formed O1–C4, H5–C3
barrier 0.62 ± 0.04 eV

CSC(=[CH2:3])[NH:4]C.OC/[N:1]=[CH:2]/[SiH3]>>CS/C([CH2:3][CH:2]([SiH3])[NH:1]CO)=[N:4]/C
broken N4–H5; formed N1–H5, C2–C3
barrier 1.08 ± 0.03 eV

CSC(=[CH2:3])[NH:4]C.OC/[N:1]=[CH:2]/[SiH3]>>CS/C([CH2:3][N:1](CO)[CH2:2][SiH3])=[N:4]/C
broken N4–H5; formed N1–C3, C2–H5
barrier 1.75 ± 0.03 eV